Calculated relative energies of isomers, kJ/mol (electronic energies, gas phase; best shapes found; from a machine-learned potential, ±2 kJ/mol)

C[C@@]1(C=O)C[C@H]1C#N < C[C@]1(O)C=C[C@H]1C#N < C=C1[C@@H](O)C[C@H]1C#N < C[C@]12O[C@H]1C[C@H]2C#N < C=C1OC1CC=C=N
0, 48, 49, 90, 213

CC1=C(C)C[SiH](C)C1 < CC1=C(C)C[SiH2]CC1 < C=C/C(C)=C(/C)C[SiH3] < C=[SiH]CC(C)C(=C)C
0, 48, 144, 209

C[C@H]1[C@H](F)C(=N)P1C < C/C=C(\F)C(=N)PC < C/C=C(F)/C(N)=P\C < CPC1=C(F)C(C)N1
0, 7, 13, 99

O=C=C/N=C(\Cl)C=[SiH2] < O=C=C1N=C(Cl)C1[SiH3] < O=C=C=N/C(Cl)=C/[SiH3]
0, 7, 57

CC(C)=C1CC(O)CO1 < C=C(OCC=O)C(C)C < CC(C)=C(C)OCC=O ≈ COC(CC=O)=C(C)C
0, 49, 59, 59

C=C=CNC=O < C#CCOC=N < C=C=COC=N
0, 82, 84

N=CC1(N)CO1 < NC1=CNOC1 < N=CC(=[NH2+])C[O-] < NC1[C]NOC1
0, 97, 142, 181

CC1=CC[C@H](N)[C@H]1SF < C=C[C@H](C)[C@@H](C=N)SF < CC1=CCC(N)[CH-][S+]1F
0, 85, 91

C=C(F)/C(C)=N/C < C=N[C@]1(F)C[C@@H]1C < CN1[C@@]2(C)C[C@@]12F
0, 29, 212

C=C(CC)/N=C/N < C=C(CC)NC=N < CC/C(C)=N\C=N ≈ CC/C(C)=N/C=N < CC1(NC=N)CC1
0, 6, 9, 9, 43